Ring closure (ring of 4), calculated (electronic energies, gas phase; closed-shell steps only; ±0.6 kcal/mol)

(reaction energy; kcal/mol)
FC1=CCCCC=N1>>FC1=N[C@@H]2CCC[C@@H]12  38
C/C=C(C=O)\C=C/Cl>>C[C@@H]1C(C=O)=C[C@H]1Cl  9
C=C=CC(=C)[Si](C)(C=O)CF>>C=C1C=C([Si](C)(C=O)CF)C1  -3
C=CC(=C=NOC)N(C)C>>CO/N=C1/CC=C1N(C)C  -13
C=C(C=N)CSC(C)=O>>CC(=O)SCC1=CNC1  20
C=C/C(OC)=C(\C)F>>COC1=CCC1(C)F  0